Calculated relative energies of isomers, kJ/mol (gas phase, no zero-point energy; best shapes found; from a machine-learned potential, ±2 kJ/mol)

CC1=C[C@@H](C)N[C@@H]1O  0
CC1=CN[C@H](C)[C@H]1O  9
C/C(C=O)=C/C(C)N  31
C[C@@H]1C[C@@]2(C)O[C@H]2N1  38